Computed reactions and barriers (gas phase, no zero-point energy; reactants and products apart; closed-shell steps only; from a machine-learned potential)

reactant: N=CC(=N)[N:1]=O.N[C@@H:2]1[C@](F)(Cl)[CH2:3]1
product: N=CC(=N)[N+:1]1([O-])[CH:2](N)C(F)(Cl)[CH2:3]1
bonds: broken C2–C3; formed N1–C2, N1–C3
barrier: 105 ± 9 kJ/mol
reaction energy: -130 ± 9 kJ/mol

reactant: N=CC(=N)[N:1]=O.N[C@H]1[CH2:2][C@@:3]1(F)Cl
product: N=CC(=N)[N+:1]1([O-])[CH2:2]C(N)[C:3]1(F)Cl
bonds: broken C2–C3; formed N1–C2, N1–C3
barrier: 198 ± 9 kJ/mol
reaction energy: -95 ± 9 kJ/mol


reactant: C[C:1]1(C)C(O)=C[S:4][CH2:3][CH2:2]1
product: C[C:1](C)=C(O)C=[S:4].[CH2:2]=[CH2:3]
bonds: broken C1–C2, C3–S4
barrier: 243 ± 3 kJ/mol
reaction energy: 147 ± 3 kJ/mol

reactant: CC1(C)[CH2:1][CH2:2][S:3]C=[C:4]1O
product: CC(C)([CH:1]=[CH2:2])[CH:4](O)C=[S:3]
bonds: broken C1–H5, C2–S3; formed C4–H5
barrier: 333 ± 3 kJ/mol
reaction energy: 96 ± 3 kJ/mol

reactant: C[C:1]1(C)CCSC=[C:2]1[OH:3]
product: C[CH:1](C)CCSC=[C:2]=[O:3]
bonds: broken C1–C2, O3–H4; formed C1–H4
barrier: 395 ± 3 kJ/mol
reaction energy: 64 ± 3 kJ/mol


reactant: C[C@H]1[C@H](N)C[CH2:3][O:2][NH:1]1
product: C[C@@H]([C@H](N)C[CH:3]=[O:2])[NH2:1]
bonds: broken N1–O2, C3–H4; formed N1–H4
barrier: 258 ± 9 kJ/mol
reaction energy: -138 ± 2 kJ/mol

reactant: C[C@@H]1NOC[CH2:1][C@H:2]1[NH2:3]
product: CC1NOC[CH:1]=[CH:2]1.[NH3:3]
bonds: broken C1–H4, C2–N3; formed N3–H4
barrier: 296 ± 2 kJ/mol
reaction energy: 68 ± 2 kJ/mol

reactant: C[C@H:1]1[C@H](N)CC[O:3][NH:2]1
product: C[C@@:1]1([NH2:2])[C@H](N)CC[O:3]1
bonds: broken C1–H4, N2–O3; formed C1–O3, N2–H4
barrier: 337 ± 2 kJ/mol
reaction energy: -157 ± 2 kJ/mol

reactant: C[C@@H]1N[O:1][CH2:2][CH2:3][C@H]1N
product: C[C@H](N[OH:1])[C@H](N)[CH:3]=[CH2:2]
bonds: broken O1–C2, C3–H4; formed O1–H4
barrier: 344 ± 2 kJ/mol
reaction energy: 53 ± 2 kJ/mol


reactant: N[NH:1]C(F)F.PC1=NC[C:3]1=[CH2:2]
product: N[N:1](C(F)F)[C:3]1([CH3:2])CN=C1P
bonds: broken N1–H4; formed N1–C3, H4–C2
barrier: 187 ± 9 kJ/mol
reaction energy: -86 ± 3 kJ/mol

reactant: FC(F)N[NH2:1].PC1=NC[C:3]1=[CH2:2]
product: FC(F)N[NH:1][CH2:2][CH:3]1CN=C1P
bonds: broken N1–H4; formed N1–C2, H4–C3
barrier: 222 ± 3 kJ/mol
reaction energy: -79 ± 3 kJ/mol

reactant: N[NH:1]C(F)F.PC1=NC[C:3]1=[CH2:2]
product: N[N:1](C(F)F)[CH2:2][CH:3]1CN=C1P
bonds: broken N1–H4; formed N1–C2, H4–C3
barrier: 222 ± 3 kJ/mol
reaction energy: -89 ± 3 kJ/mol

reactant: FC(F)N[NH2:1].PC1=NC[C:3]1=[CH2:2]
product: FC(F)N[NH:1][C:3]1([CH3:2])CN=C1P
bonds: broken N1–H4; formed N1–C3, H4–C2
barrier: 237 ± 3 kJ/mol
reaction energy: -93 ± 3 kJ/mol


reactant: CO[CH2:1]C(O)F.N=[C:2]=C(S)C=[O:3]
product: CO[C@@H:1]([C@@H](O)F)[C:2](=N)/C(S)=C\[OH:3]
bonds: broken C1–H4; formed C1–C2, H4–O3
barrier: 182 ± 4 kJ/mol
reaction energy: -143 ± 4 kJ/mol

reactant: COC[CH:1](O)F.N=[C:2]=C(S)C=[O:3]
product: COC[C:1](O)(F)[C:2](=N)/C(S)=C\[OH:3]
bonds: broken C1–H4; formed C1–C2, H4–O3
barrier: 196 ± 4 kJ/mol
reaction energy: -129 ± 4 kJ/mol


reactant: C[C@H]1OC[S:1][C@H:2]1[OH:3]
product: CC(OC[SH:1])[CH:2]=[O:3]
bonds: broken S1–C2, O3–H4; formed S1–H4
barrier: 203 ± 2 kJ/mol
reaction energy: 53 ± 2 kJ/mol

reactant: O[C@@H]1SC[O:3][C@@H:2]1[CH3:1]
product: OC(SC[OH:3])[CH:2]=[CH2:1]
bonds: broken C1–H4, C2–O3; formed O3–H4
barrier: 299 ± 2 kJ/mol
reaction energy: 61 ± 2 kJ/mol

reactant: C[C@H:1]1[O:2][CH2:3][S:4][C@H:5]1O
product: C[CH2:1][C:5](O)=[S:4].[O:2]=[CH2:3]
bonds: broken C1–O2, C3–S4, C5–H6; formed C1–H6
barrier: 353 ± 2 kJ/mol
reaction energy: 60 ± 2 kJ/mol

reactant: C[C@H:1]1[O:2]CS[C@H:3]1O
product: C/[CH:1]=[C:3](/O)SC[OH:2]
bonds: broken C1–O2, C3–H4; formed O2–H4
barrier: 362 ± 2 kJ/mol
reaction energy: 43 ± 2 kJ/mol

reactant: C[C@H:1]1O[CH2:2][S:3][C@H]1O
product: C/[C:1](=[O+]/[CH2-:2])C(O)[SH:3]
bonds: broken C1–H4, C2–S3; formed S3–H4
barrier: 406 ± 2 kJ/mol
reaction energy: 279 ± 2 kJ/mol


reactant: CC(N)([CH:2]=[CH2:1])[C:3]#C[OH:4]
product: C[C@@]1(N)[C@@H:2]([CH3:1])[C:3]1=C=[O:4]
bonds: broken O4–H5; formed C1–H5, C2–C3
barrier: 154 ± 2 kJ/mol
reaction energy: -83 ± 2 kJ/mol

reactant: C=C[C:1](C)(C#C[OH:3])[NH2:2]
product: C=C[C:1](C)=C=C=[O:3].[NH3:2]
bonds: broken C1–N2, O3–H4; formed N2–H4
barrier: 154 ± 2 kJ/mol
reaction energy: -31 ± 2 kJ/mol

reactant: C[C:3](N)(C#[C:4]O)[CH:2]=[CH2:1]
product: C[C:3](N)=C=[CH:4]O.[CH:1]#[CH:2]
bonds: broken C1–H5, C2–C3; formed C4–H5
barrier: 266 ± 2 kJ/mol
reaction energy: 106 ± 2 kJ/mol

reactant: C=C[C:1](C)([NH2:2])[C:3]#CO
product: C=C[C:1](C)=[NH:2].OC#[CH:3]
bonds: broken C1–C3, N2–H4; formed C3–H4
barrier: 304 ± 2 kJ/mol
reaction energy: 64 ± 2 kJ/mol


reactant: C[CH:1]1[N:2]=C=N[C:3](=N)[O:4]1
product: C[CH:1]=[O:4].N=[C:3]=NC#[N:2]
bonds: broken C1–N2, C3–O4
barrier: 39 ± 2 kJ/mol
reaction energy: -21 ± 2 kJ/mol

reactant: C[CH:1]1N=C=[N:2][C:3](=N)[O:4]1
product: C/[CH:1]=N/C#[N:2].N=[C:3]=[O:4]
bonds: broken C1–O4, N2–C3
barrier: 85 ± 2 kJ/mol
reaction energy: -133 ± 2 kJ/mol


reactant: C1NO[C:3](=[O:2])S1.ClC1=C([OH:1])CO1
product: ClC1=C([O:1][C:3]2([OH:2])ONCS2)CO1
bonds: broken O1–H4; formed O1–C3, H4–O2
barrier: 140 ± 4 kJ/mol
reaction energy: 14 ± 4 kJ/mol


reactant: C[B:1]1CNC1.C[CH:2]1[O:3][CH2:4][PH:5]1
product: C[B-:1]1([O+:3]=[CH2:4])CNC1.C[CH:2]=[PH:5]
bonds: broken C2–O3, C4–P5; formed B1–O3
barrier: 224 ± 3 kJ/mol
reaction energy: 6 ± 3 kJ/mol


reactant: CPC(C(O)=[CH2:1])=[CH2:2]
product: CPC1=C(O)[CH2:1][CH2:2]1
bonds: formed C1–C2
barrier: 174 ± 2 kJ/mol
reaction energy: 16 ± 2 kJ/mol

reactant: CP[C:3](C(=[CH2:1])[OH:2])=[CH2:4]
product: CP[C:3]1([CH3:4])C(=[O:2])[CH2:1]1
bonds: broken O2–H5; formed C1–C3, C4–H5
barrier: 217 ± 2 kJ/mol
reaction energy: 50 ± 2 kJ/mol

reactant: C=[C:2](C(O)=[CH2:1])[PH:3][CH3:4]
product: C=[C:2]=C(O)[CH3:1].[PH:3]=[CH2:4]
bonds: broken C2–P3, C4–H5; formed C1–H5
barrier: 225 ± 2 kJ/mol
reaction energy: 186 ± 2 kJ/mol

reactant: C=C(O)C(=[CH2:1])[PH:2]C
product: C=C(O)/C([CH3:1])=[P:2]\C
bonds: broken P2–H3; formed C1–H3
barrier: 237 ± 2 kJ/mol
reaction energy: -3 ± 2 kJ/mol

reactant: C=C(PC)C(=[CH2:1])[OH:2]
product: C=C(PC)C([CH3:1])=[O:2]
bonds: broken O2–H3; formed C1–H3
barrier: 239 ± 2 kJ/mol
reaction energy: -47 ± 2 kJ/mol

reactant: C=C(O)C(P[CH3:2])=[CH2:1]
product: C=C(O)C(=[PH]=[CH2:2])[CH3:1]
bonds: broken C2–H3; formed C1–H3
barrier: 268 ± 2 kJ/mol
reaction energy: 142 ± 2 kJ/mol


reactant: B1[C:1]2=[C:4]1[O:3][O:2]2
product: [BH-](=[C:1]=[O:2])[C:4]#[O+:3]
bonds: broken C1–C4, O2–O3
barrier: 19 ± 9 kJ/mol
reaction energy: -644 ± 1 kJ/mol